Hydrogen transfer between molecules, calculated (electronic energies, gas phase; relative to separate molecules; products in contact; closed-shell steps only; machine-learned potential)

(reaction energy, barrier; kcal/mol)
CC(=O)CC(=O)Cl.CN(C)C → C/C([O-])=C\C(=O)Cl.C[NH+](C)C: 1.3 ± 0.8, 4.1 ± 0.8
C=CN(C)C.COC(=O)CC(=O)Cl → CC=[N+](C)C.CO/C([O-])=C\C(=O)Cl: 6.7 ± 0.9, 16.8 ± 0.9
CN(S)C=O.OC#C/C=C\O → CN([S-])C=O.OC=C=CC=[OH+]: 20.5 ± 2.2, 22.1 ± 2.2
CSS.N#C/N=N\CO → C=[S+]S.N#C[N-]NCO: 32.8 ± 2.1, 37.8 ± 2.1
C#CN(N)CF.C=C(C)ONC → C=C(C)O[N-]C.C=C=[N+](N)CF: 39.0 ± 2.2, 43.1 ± 2.2
CC1CC=NP1.[C-]#[N+]CC(=O)F → CC1CC=N[P-]1.[C-]#[N+]CC(=[OH+])F: 50.2 ± 2.2, 51.8 ± 2.2